Computed barriers for different R in [R]c1ccco1 with formonitrile oxide ([3+2] cycloaddition) (electronic energies, gas phase; relative to separate molecules; lowest routes found; ±0.03 eV)

R = mercapto: C#[N+][O-].Sc1ccco1 → S[C@@]12C=NO[C@@H]1C=CO2

| R | barrier (eV) | reaction energy (eV) |
|---|---|---|
| silyl | 0.68 | -1.10 |
| difluoromethyl | 0.69 | -1.33 |
| mercapto | 0.73 | -1.24 |
| methyl | 0.73 | -1.28 |
| propargyl | 0.75 | -1.32 |
| acetyl | 0.77 | -1.08 |
| 4-methoxyphenyl | 0.78 | -1.16 |
| 4-chlorophenyl | 0.78 | -1.14 |
| acetoxy | 0.80 | -1.48 |
| hydroxy | 0.81 | -1.38 |
| 2-thienyl | 0.81 | -1.15 |